Isomers, calculated energies in kcal/mol (gas phase, no zero-point energy; best shapes found; ±0.6 kcal/mol)

N[C@@H](O)C1=CC[Si@H](N)C1  0.0
C=CC(C[SiH2]N)C(N)=O  1.5
C/C=C(/C[SiH2]N)C(=N)O  9.0
CC1N[SiH2]C/C1=C(/N)O  12.2
C=C/C(C[SiH2]N)=C(\N)O  13.4
C=C/C(C[SiH2]N)=C(\[NH3+])[O-]  37.3
C=C/C(C[SiH2][NH3+])=C(\[NH-])O  55.7

CC1=CCC(=S)CS1  0.0
C=C1CC(C(C)=S)S1  17.5
C=C1C/C(=C(/C)S)S1  18.2

CN(C)CC(CCl)N=C=O  0.0
CN(C)[C@@H]1C(=O)N[C@@H]1CCl  8.2
CN(C)C(C=N)C(=O)CCl  21.5
CN(C)[C@@H]1C(O)=N[C@@H]1CCl  25.6
CN(C)C1=C(O)NC1CCl  38.2

CC(=O)/C(=C\N)CC=O  0.0
CC(=O)C(/C=C/O)=C/N  8.4
C/C(O)=C(\C=N)CC=O  12.6
CC(=O)[C@@]1(C=N)C[C@H]1O  19.2
C[C@]1(O)N=C[C@@]12C[C@H]2O  44.9